Computed activation energies (gas phase, no zero-point energy; relative to separate molecules; closed-shell steps only; machine-learned potential)

reaction, barrier (kJ/mol)
CN(C#N)OC#N >> C=NC#N.N=C=O  60 ± 2
C[C@@H]1CC[C@H](C)N(C)C1 >> C=CCCC(C)CNC  296 ± 3
CC(=O)/C=C/Oc1ccccc1.O=[O+][O-] >> CC(=O)[C@@H]1OOO[C@H]1Oc1ccccc1  3 ± 3
CC(=O)/C=C/Oc1ccccc1.O=[O+][O-] >> CC(=O)/C=C/O[C@@]12C=CC=C[C@@H]1OOO2  69 ± 3
CC(=O)/C=C/Oc1ccccc1.O=[O+][O-] >> CC(=O)/C=C/Oc1cccc(OOO)c1  147 ± 9
C=CC/C(F)=[O+]/C(C)(C)C >> C=CC/C(F)=[O+]/CC(C)C  105 ± 3
C=CC/C(F)=[O+]/C(C)(C)C >> C/C=C\C(F)=[O+]\C(C)(C)C  209 ± 3
C=CC/C(F)=[O+]/C(C)(C)C >> C#C.C=C(F)[OH+]C(C)(C)C  309 ± 3